Computed reactions, easiest found (gas phase, electronic energies; products apart; machine-learned potential)

reaction, barrier, reaction energy (kJ/mol)
COC(=O)C1(F)CON1C>>C/N=C(\F)C(=O)OC.C=O,150 ± 9,-109 ± 3
COC(=O)C1(F)CON1C>>C/N=C(/F)C(=O)OC.C=O,162 ± 9,-101 ± 3
COC(=O)C1(F)CON1C>>C=NOC/C(F)=C(\O)OC,243 ± 3,+55 ± 3
COC(=O)C1(F)CON1C>>C=NOC/C(F)=C(/O)OC,295 ± 3,+57 ± 3